Computed reactions, easiest found (gas phase, electronic energies; reactants and products apart; closed-shell steps only; from a machine-learned potential)

Reactions of CC1=NCNS1.OC1CCN1O
- C[C@@]1(O[C@@H]2CCN2O)NCNS1: barrier 39.3 ± 0.8 kcal/mol   ΔE -2.6 ± 0.8 kcal/mol
- C[C@@]1(ON2CC[C@@H]2O)NCNS1: barrier 40.2 ± 0.8 kcal/mol   ΔE -5.8 ± 0.8 kcal/mol

Reactions of ON[C@@H]1C[C@H]1Br
- C=CC(Br)NO: barrier 35.9 ± 0.5 kcal/mol   ΔE -10.5 ± 0.4 kcal/mol
- O/N=C/CCBr: barrier 53.6 ± 0.4 kcal/mol   ΔE -22.6 ± 0.4 kcal/mol
- N=C1CC1Br.O: barrier 70.2 ± 0.5 kcal/mol   ΔE -12.2 ± 0.4 kcal/mol
- ON/C=C/CBr: barrier 70.6 ± 2.0 kcal/mol   ΔE -10.8 ± 0.4 kcal/mol

Reactions of CC(C=O)N=O.FC1=CNO1
- C[C@@H](C=O)N([O-])[C@]1(F)C=[NH+]O1: barrier 7.9 ± 0.8 kcal/mol   ΔE -1.4 ± 2.1 kcal/mol

Reactions of CNC(O)(SC)N(C)CN
- CNC(=O)N(C)CN.CS: barrier 13.7 ± 0.7 kcal/mol   ΔE -15.8 ± 0.7 kcal/mol
- CNC(=O)SC.CNCN: barrier 52.0 ± 0.7 kcal/mol   ΔE -10.1 ± 0.7 kcal/mol
- C/N=C(/SC)N(C)CN.O: barrier 57.0 ± 0.7 kcal/mol   ΔE 5.1 ± 0.7 kcal/mol
- C=N.CNC(O)(NC)SC: barrier 64.8 ± 0.7 kcal/mol   ΔE 19.2 ± 0.7 kcal/mol
- CN/C(O)=N/CN.CSC: barrier 68.3 ± 0.7 kcal/mol   ΔE -7.9 ± 0.7 kcal/mol

Reactions of CC[C@@H](SC)[C@@H](C)Br
- Br.C=CC(CC)SC: barrier 56.2 ± 0.6 kcal/mol   ΔE 21.8 ± 0.6 kcal/mol
- CC[C@@H](C)[C@H](Br)SC: barrier 61.8 ± 0.6 kcal/mol   ΔE -0.6 ± 0.6 kcal/mol
- CC/C=C(\C)Br.CS: barrier 73.7 ± 0.6 kcal/mol   ΔE 22.8 ± 0.6 kcal/mol
- C=C.CSCC(C)Br: barrier 106.6 ± 0.6 kcal/mol   ΔE 26.2 ± 0.6 kcal/mol

Reactions of COC[C@@H]1CC[C@H]1NC(C)=O
- COC[C@@H]1CC[C@H]1/N=C(\C)O: barrier 47.5 ± 0.8 kcal/mol   ΔE 12.9 ± 0.8 kcal/mol
- COCCCC/C=N/C(C)=O: barrier 86.2 ± 0.8 kcal/mol   ΔE 3.1 ± 0.8 kcal/mol
- C.COC[C@@H]1CC[C@H]1N=C=O: barrier 87.7 ± 0.8 kcal/mol   ΔE 15.4 ± 0.8 kcal/mol
- CCC(/C=C/OC)NC(C)=O: barrier 101.4 ± 0.8 kcal/mol   ΔE -5.3 ± 0.8 kcal/mol

Reactions of C[C@@H]1NS[C@@](C=N)(CF)O1
- C[C@@H]1NSC[C@](F)(C=N)O1: barrier 62.0 ± 0.7 kcal/mol   ΔE -9.6 ± 0.7 kcal/mol
- C.N=CC1(CF)OC=NS1: barrier 102.3 ± 0.7 kcal/mol   ΔE 12.4 ± 0.7 kcal/mol

Reactions of COC[C@@H]1CC[C@H]1CF
- COCCCC/C=C\F: barrier 71.2 ± 2.1 kcal/mol   ΔE -1.8 ± 0.6 kcal/mol